Lowest calculated barriers found (gas phase, no zero-point energy; reactants and products apart; closed-shell steps only; machine-learned potential)

From CC(O)C(=O)S.S=C/N=C\Br

| product | reaction energy (kcal/mol) | barrier (kcal/mol) | kind |
|---|---|---|---|
| C[C@@H](O[C@H](Br)/N=C\S)C(=O)S | -14.6 ± 0.8 | 13.6 ± 0.8 | addition |
| C[C@@H](O)C(=O)S[C@H](Br)/N=C\S | -17.1 ± 0.8 | 16.6 ± 0.8 | addition |
| C[C@@H](O)[C@](O)(S)[C@H](Br)N=C=S | -23.3 ± 0.8 | 39.5 ± 0.8 | addition |
| C[C@@H](O[C@H](Br)NC=S)C(=O)S | -23.9 ± 0.8 | 40.3 ± 0.8 | addition |
| C[C@@](O)(C(=O)S)[C@H](Br)/N=C\S | -21.5 ± 0.8 | 41.4 ± 0.8 | addition |

From C=C[C@@]1(C)CNC[C@@]1([SiH3])SC

| product | reaction energy (kcal/mol) | barrier (kcal/mol) | kind |
|---|---|---|---|
| CS[C@]12CNC[C@]1(C)[C@@H](C)[SiH2]2 | 5.3 ± 0.8 | 80.1 ± 0.8 |  |
| CS[C@]1([SiH3])CN2C[C@]1(C)[C@@H]2C | 11.8 ± 0.8 | 91.0 ± 0.9 |  |
| C=C[C@@](C)(CN=C)[C@H]([SiH3])SC | 11.1 ± 0.8 | 100.5 ± 0.8 |  |
| C=C[C@H](C)[C@@]([SiH3])(CN=C)SC | 12.0 ± 0.8 | 103.5 ± 0.8 |  |

From C=C(C)OF

| product | reaction energy (kcal/mol) | barrier (kcal/mol) | kind |
|---|---|---|---|
| CC1(F)CO1 | -68.1 ± 0.3 | 20.7 ± 2.0 |  |
| C=C1CO1.F | -39.5 ± 0.4 | 25.4 ± 0.4 | loss of hydrogen fluoride |
| C=C(F)OC | -68.2 ± 0.3 | 59.5 ± 0.4 |  |

From CC[C@@H]1S[C@](C)(CC)C[C@H]1F

| product | reaction energy (kcal/mol) | barrier (kcal/mol) | kind |
|---|---|---|---|
| C=C(CC)C[C@@H](F)[C@@H](S)CC | 20.3 ± 0.8 | 65.4 ± 0.8 |  |
| CC/C=C(\F)CC(C)(S)CC | 17.9 ± 0.8 | 76.7 ± 2.1 |  |

From C=C1CNN(CN)C(C)=C1Cl

| product | reaction energy (kcal/mol) | barrier (kcal/mol) | kind |
|---|---|---|---|
| C=C1CNN=C(C)C1Cl.C=N | 16.3 ± 0.8 | 40.2 ± 0.8 |  |
| C=C=C(Cl)/C(C)=N/CN.C=N | 34.1 ± 0.8 | 60.2 ± 0.8 | retro-[4+2] cycloaddition |
| C=C1[CH-]N[NH+](CN)C(C)=C1Cl | 74.4 ± 0.8 | 76.5 ± 0.8 | hydrogen shift |
| CC12CC(=C1Cl)CNN2CN | 59.3 ± 0.8 | 80.1 ± 0.8 | ring closure (ring of 4) |

From O=CC1=NCC=N1

| product | reaction energy (kcal/mol) | barrier (kcal/mol) | kind |
|---|---|---|---|
| O=Cc1ncc[nH]1 | -23.6 ± 0.5 | 33.7 ± 0.5 | [1,5] hydrogen shift |